Computed reactions and their energies (gas phase, no zero-point energy; reactants and products apart; closed-shell steps only)

# CCSCC1(F)COC=N1
1. CCSCc1cocn1.F; reaction energy 7 ± 3 kJ/mol  (loss of hydrogen fluoride)
2. CCS/C=C1\COC=N1.F; reaction energy 47 ± 3 kJ/mol  (loss of hydrogen fluoride)
3. [C-]#[N+]C(F)(CO)CSCC; reaction energy 100 ± 3 kJ/mol
4. C[C@H]1C=N[C@](F)(CO)CS1; reaction energy 1 ± 3 kJ/mol

* * *

# CC1C=C/C(=C(\N)Cl)C1
1. CC1C=CC(=C=N)C1.Cl; reaction energy 106 ± 3 kJ/mol  (loss of hydrogen chloride)
2. C[C@H]1C=C[C@@H](C(=N)Cl)C1; reaction energy -11 ± 3 kJ/mol  ([1,3] hydrogen shift)
3. C[C@H]1C=C[C@H](C(=N)Cl)C1; reaction energy -12 ± 3 kJ/mol  ([1,3] hydrogen shift)
4. CC1CC=C(C(=N)Cl)C1; reaction energy -16 ± 3 kJ/mol  ([1,5] hydrogen shift)
5. CC1=CC=C(C(N)Cl)C1; reaction energy -14 ± 3 kJ/mol  ([1,5] hydrogen shift)
6. N[C@H](Cl)C1=C[C@@H]2C[C@@H]2C1; reaction energy 39 ± 3 kJ/mol
7. CC(C)=CC=C=C(N)Cl; reaction energy 132 ± 3 kJ/mol

* * *

# FC1=NNCC(=S)S1
1. FC1=NN2CC2(S)S1; reaction energy 91 ± 2 kJ/mol
2. F/C([S-])=N/NCC#[S+]; reaction energy 204 ± 3 kJ/mol  (ring opening)
3. FC1=NNC=C(S)S1; reaction energy 18 ± 2 kJ/mol  ([1,3] hydrogen shift)
4. C=C1SC(F)(N=N)S1; reaction energy 97 ± 2 kJ/mol  ([3,3] sigmatropic shift)
5. FC1=[S+]C([S-])CN=N1; reaction energy 220 ± 9 kJ/mol  (hydrogen shift)
6. C=C=S.N=NC(F)=S; reaction energy 218 ± 2 kJ/mol  (retro-[4+2] cycloaddition)
7. FC1=[NH+]NC=C([S-])S1; reaction energy 164 ± 3 kJ/mol  (hydrogen shift)

* * *

# O=NC#COC1=CCC1O
1. C=C/C(=C/O)OC#CN=O; reaction energy -45 ± 3 kJ/mol  (ring opening)
2. [O-][N+]#C[C@H]1OC2=CC[C@H]2O1; reaction energy -117 ± 3 kJ/mol
3. C=C/C(=C\O)OC#CN=O; reaction energy -36 ± 3 kJ/mol  (ring opening)
4. O=N/C=C1\OC2=CCC2O1; reaction energy -134 ± 3 kJ/mol
5. O=[N+]=C=C([O-])C1=CCC1O; reaction energy -245 ± 3 kJ/mol  ([1,2] shift of a group)
6. O=CC/C=C/OC#CN=O; reaction energy -62 ± 3 kJ/mol
7. C/C=C(\C=O)OC#CN=O; reaction energy -70 ± 3 kJ/mol

* * *

# CC(C)/C(S)=C\N=N
1. CC(C)C1(S)C=NN1; reaction energy 37 ± 2 kJ/mol  (ring closure (ring of 4))
2. CC(C)C(=S)CN=N; reaction energy 12 ± 2 kJ/mol  ([1,3] hydrogen shift)
3. CC(C)C(S)=C=[N+]=[N-].[H][H]; reaction energy 167 ± 3 kJ/mol  (loss of hydrogen)
4. CCC(C)(S)C=[N+]=[N-]; reaction energy -4 ± 2 kJ/mol

* * *

# COC1CC1=O.NC=C=CP
1. CO[C@H]1C[C@H]1OPC=C=CN; reaction energy -154 ± 3 kJ/mol  (addition)

* * *

# S=C=C[C@]1(Br)OC[C@H]2C[C@H]21
1. O=C[C@H]1C[C@H]1/C(Br)=C\C=S; reaction energy -14 ± 3 kJ/mol
2. OC[C@H]1C[C@H]1C(Br)=C=C=S; reaction energy 78 ± 3 kJ/mol
3. SC1=C[C@]2(Br)O[C@H]1[C@H]1C[C@H]12; reaction energy -16 ± 3 kJ/mol

* * *

# C=C1C(=O)CCC1Br
1. Br.C=C1C=CCC1=O; reaction energy 69 ± 2 kJ/mol  (loss of hydrogen bromide)
2. C=C1CC(Br)CC1=O; reaction energy 1 ± 2 kJ/mol
3. O=C1CC[C@]2(Br)C[C@H]12; reaction energy 31 ± 2 kJ/mol
4. C=CC(Br)C(C)=C=O; reaction energy 103 ± 2 kJ/mol